Addition, calculated barrier and reaction energy (gas phase, no zero-point energy; relative to separate molecules; closed-shell steps only)

barrier, reaction energy in kcal/mol
- Br.CN(C)/C=C/C=O → CN(C)CC(Br)C=O: 47.0 ± 0.6, -6.1 ± 0.6
- C=P.O=C/C=C/CCO → O=C/C=C/CCOCP: 39.6 ± 0.6, -13.2 ± 0.6
- CC(S)P(C)C.NSCSC=O → CP(C)[C@@](C)(S)[C@@H](O)SCSN: 77.2 ± 0.8, -8.1 ± 0.8
- C[Si](C)(C)/C=C/C=O.Cl → C[Si](C)(C)C(Cl)CC=O: 37.7 ± 0.6, -14.8 ± 0.6
- C=CC(=C)C.O=C/C=C\O → C=CC(C)(C)C(C=O)C=O: 26.4 ± 0.5, -21.6 ± 0.4
- C=C(C)CN.FB(F)F → C/C(=C/[B-](F)(F)F)C[NH3+]: 31.0 ± 0.6, 4.9 ± 0.6